Lowest calculated barriers found (electronic energies, gas phase; reactants and products apart; closed-shell steps only; machine-learned potential)

From C/N=C(/C)C#N.C1C2CN1N2

| product | barrier (kcal/mol) | reaction energy (kcal/mol) |
|---|---|---|
| CNC(C)(C#N)N1C2CN1C2 | 41.5 ± 0.8 | -9.9 ± 0.8 |

From C=C=NC(C)=N.COC(=O)SN

| product | barrier (kcal/mol) | reaction energy (kcal/mol) |
|---|---|---|
| C=C([N-]C(C)=N)[NH2+]SC(=O)OC | 21.6 ± 0.8 | +14.0 ± 0.9 |
| C#CN(C(C)=N)C(O)(OC)SN | 45.7 ± 0.8 | +18.2 ± 0.8 |
| C=C=N/C(C)=N\C(=O)OC.NS | 67.6 ± 0.9 | +4.9 ± 0.8 |

From O=C(Cl)C1=C=CC=N1

| product | barrier (kcal/mol) | reaction energy (kcal/mol) |
|---|---|---|
| C#C/C([N+]#C)=C(/[O-])Cl | 30.3 ± 2.1 | -9.4 ± 2.1 |
| O=C(Cl)C1=NCC#C1 | 54.6 ± 2.1 | +17.4 ± 2.1 |
| O=C(Cl)C1=NC=C=C1 | 58.6 ± 2.1 | -1.4 ± 2.1 |

From C=C(OC)/C(Br)=C(/C)N

| product | barrier (kcal/mol) | reaction energy (kcal/mol) |
|---|---|---|
| CO/C(C)=C(\Br)C(C)=N | 26.7 ± 0.6 | +1.6 ± 0.6 |
| COC1=C(Br)C(C)(N)C1 | 44.8 ± 0.6 | +7.5 ± 0.6 |
| C=C=C(Br)C(C)=N.CO | 47.4 ± 0.6 | +30.3 ± 0.6 |
| CCC(=O)/C(Br)=C(/C)N | 69.4 ± 0.6 | -30.2 ± 0.6 |

From C#CC[Si@]1(CN)N[C@@H]1CO

| product | barrier (kcal/mol) | reaction energy (kcal/mol) |
|---|---|---|
| C#CC[Si](O)(CN)NC=C | 20.1 ± 0.7 | -64.6 ± 0.7 |
| C#CC[Si]1(CN)CN1.C=O | 78.9 ± 0.7 | +23.7 ± 0.7 |

From C=C1C[C@]2(CO2)C[C@@]1(C)SN

| product | barrier (kcal/mol) | reaction energy (kcal/mol) |
|---|---|---|
| C=C1C[C@@H](C=O)C[C@@]1(C)SN | 59.2 ± 2.2 | -22.9 ± 0.8 |

From C=C(/C(P)=C/OC)C(C)(C)C

| product | barrier (kcal/mol) | reaction energy (kcal/mol) |
|---|---|---|
| COC1CC(C(C)(C)C)=C1P | 31.5 ± 0.8 | +3.4 ± 0.8 |
| C=C(C(C)(C)C)C(C)(P)C=O | 73.2 ± 0.8 | -11.7 ± 0.8 |
| C=C(C1=[PH]=C1)C(C)(C)C.CO | 75.7 ± 2.1 | +26.0 ± 0.8 |
| C=C(C(=P)COC)C(C)(C)C | 81.7 ± 0.8 | +3.0 ± 0.8 |

From CC/C=C(\S)C(F)=S

| product | barrier (kcal/mol) | reaction energy (kcal/mol) |
|---|---|---|
| CC/C=C1\SC1(F)S | 39.3 ± 0.6 | +19.6 ± 0.6 |
| CC/C=C1\SC1=S.F | 42.5 ± 0.6 | +23.8 ± 0.6 |
| CCC1S/C1=C(/F)S | 44.5 ± 2.1 | +17.9 ± 0.6 |
| F/C(S)=C(\S)C1CC1 | 53.5 ± 0.6 | +20.1 ± 0.6 |
| C/C=C/C(S)=C(/F)S | 53.6 ± 0.6 | +8.1 ± 0.6 |
| CCCC(=S)C(F)=S | 58.1 ± 0.6 | +3.8 ± 0.6 |
| CCC(F)C(S)=C=S | 59.3 ± 0.6 | +10.0 ± 0.6 |
| C.C=CC(=S)C(F)=S | 68.2 ± 0.6 | +24.3 ± 0.6 |